[1,2] shift of a group: 6 computed examples (electronic energies, gas phase; closed-shell steps only; from a machine-learned potential)

barrier in kJ/mol
C=C(Cl)N(Cl)PCC | C=C(Cl)N=[PH](Cl)CC | 127 ± 9
C=CC1=C(CC)C(=O)CN=N1 | C=CC1=N[N+](=C)C([O-])=C1CC | 142 ± 3
CCC(C)(C)C1(C)SN1O[SiH3] | CCC(C)(C)C1(C)N=S1O[SiH3] | 173 ± 9
C=C1NSC(F)C=C1N | C=C1N[S+](F)C=C[C-]1N | 192 ± 3
CCC(O)C#CN | CC/C=C(/O)[C]N | 308 ± 2
CS/C([O-])=C\Cl | CSO/[C-]=C/Cl | 339 ± 2